Calculated relative energies of isomers, kcal/mol (gas phase, no zero-point energy; best shapes found; machine-learned potential, ±0.7 kcal/mol)

CC(Br)c1ccc(F)cc1 < C/C=C1/C=CC(F)=CC1Br < F[C@H]1C=C[C@@]2(C=C1)C[C@@H]2Br < CC(Br)C1=CCC(F)=C=C1
0, 27, 43, 75